Lowest calculated barriers found (gas phase, no zero-point energy; reactants and products apart; ±0.8 kcal/mol)

From C=CN(C)C.OCc1cccs1
  CC(OCc1cccs1)N(C)C   reaction energy -18.4 kcal/mol; activation energy 33.6 kcal/mol  (addition)
  CN(C)[C@@H]1C[C@@H]2C=C[C@@]1(CO)S2   reaction energy -0.3 kcal/mol; activation energy 34.4 kcal/mol  ([4+2] cycloaddition)

From C=CN(C)C.CC(=O)OCO
  CC(=O)OCOC(C)N(C)C   reaction energy -13.1 kcal/mol; activation energy 31.0 kcal/mol  (addition)
  CC(=O)OCOCCN(C)C   reaction energy -5.8 kcal/mol; activation energy 66.4 kcal/mol  (addition)

From C=CN(C)C.NCCO
  CC(NCCO)N(C)C   reaction energy -16.0 kcal/mol; activation energy 53.1 kcal/mol  (addition)
  CN(C)CCNCCO   reaction energy -10.7 kcal/mol; activation energy 64.0 kcal/mol  (addition)
  C=CNC.CNCCO   reaction energy +1.7 kcal/mol; activation energy 91.4 kcal/mol